Loss of formaldehyde, calculated (gas phase, electronic energies; products apart, ions in contact; closed-shell steps only; machine-learned potential)

reaction energy, barrier in kcal/mol
C/N=C\C(=C=O)NOC | C/N=C\C(=N)C=O.C=O | -25.1 ± 0.7 | 28.9 ± 0.6
C#CC(C)(CO)CBr | C=C=C(C)CBr.C=O | 17.8 ± 0.6 | 45.6 ± 0.6
COCC#CC1CC1 | C=C=CC1CC1.C=O | 9.2 ± 0.3 | 49.4 ± 0.4
COC#COCO | C=O.COC#CO | 16.5 ± 0.3 | 49.9 ± 0.3
C=N/C(COC)=C(\C)Cl | C=NC(=C)C(C)Cl.C=O | 9.3 ± 0.6 | 51.8 ± 0.7
CSSCOC(C)=O | C=O.CSSC(C)=O | 25.4 ± 0.6 | 55.5 ± 0.6
COC/[O+]=C\[SiH2]Cl | C/[O+]=C\[SiH2]Cl.C=O | 5.4 ± 0.5 | 58.2 ± 0.5
CC(C)CN(C)OCO | C=O.CC(C)CN(C)O | 20.6 ± 0.6 | 59.4 ± 0.6
OCSSCOc1ccccc1 | C=O.SSCOc1ccccc1 | 23.7 ± 0.8 | 65.4 ± 0.8
C=C(OC)C(=C)OC | C=C=C(C)OC.C=O | 29.2 ± 0.3 | 72.1 ± 0.3
C#CCCSSCCOC | C#CCCSSCC.C=O | 9.2 ± 0.7 | 88.1 ± 2.1
CC/C(=C/CCN)CO | C=O.CC/C=C/CCN | 22.9 ± 0.6 | 91.0 ± 0.6
CN/N=C(\OC)C(C)=O | C=O.CN/N=C/C(C)=O | 15.7 ± 0.6 | 91.4 ± 0.7
CO/C(C)=C(/O)CO | C=O.CO/C(C)=C/O | 21.6 ± 0.3 | 94.5 ± 0.3
OCCSSCc1cccs1 | C=O.CSSCc1cccs1 | 19.3 ± 0.8 | 95.5 ± 0.8
N#CCCSSCCCO | C=O.CCSSCCC#N | 18.4 ± 0.7 | 96.1 ± 0.7